Lowest calculated barriers found (gas phase, no zero-point energy; relative to separate molecules; ±0.4 kcal/mol)

B.N#CCC#N

| product | barrier (kcal/mol) | reaction energy (kcal/mol) | kind |
|---|---|---|---|
| BN=CCC#N | 1.1 | -45.5 | addition |
| B/N=C\CC#N | 1.2 | -45.6 | addition |